[1,3] shift of a group, calculated (electronic energies, gas phase; closed-shell steps only)

(reaction energy, barrier; kJ/mol)
- C=C=CCO → C=CC(=C)O: -85 ± 1, 273 ± 1
- ClCC=C=CCBr → C=C/C(Br)=C/CCl: -58 ± 2, 185 ± 9
- C=C1OC=C(Cl)O1 → C=C1OC1C(=O)Cl: 26 ± 2, 261 ± 2
- COC(C)(C)SCN → COC(C)(C)[NH2+]C[S-]: 89 ± 2, 221 ± 2
- CSC=C=CCOC(C)=O → CC(=O)OC/C=C(/C)C=S: -73 ± 3, 309 ± 3
- CC1=C(O)C(C)NN1 → CC(=N)[C@]1(O)N[C@@H]1C: -36 ± 2, 193 ± 9
- CC1(Cl)C=COCCO1 → C[C@]1(Cl)OCC[C@@H]1C=O: -74 ± 3, 306 ± 3
- CC=C=CSC → C/C=C(\C)C=S: -83 ± 2, 307 ± 2
- CC1(NO)OC(=O)C2=C1N2N → C/C(NO)=C1\N(N)C12OC2=O: -69 ± 3, 65 ± 3
- C[C@H]1C=C(Cl)[C@@H](N)C1 → C[C@@H]1CC=C(Cl)[C@@H]1N: 5 ± 2, 311 ± 9
- C=C=CP1CC1=O → C=C1C=PCC1=O: -209 ± 2, 84 ± 2
- CSC=C=NC(C)N → CS[C@H](C#N)[C@@H](C)N: -106 ± 2, 151 ± 2
- C=C(/N=C(/C)Cl)OC=O → C/C(Cl)=N/C(=O)CC=O: -37 ± 3, 197 ± 3
- CC=C=C[Si](C)(C)C → C#CC(C)[Si](C)(C)C: 20 ± 2, 225 ± 3
- CN1OCSC=C=C1N → C/N=C(\N)C1=CSCO1: -281 ± 3, 123 ± 9
- C=C1OC=C(Cl)O1 → C=C1OC1(Cl)C=O: 70 ± 2, 293 ± 2
- C=N/C(C)=C/NO → C=NC(C)(O)C=N: -185 ± 2, 157 ± 2
- CC(F)=C=C(O)S → CC(O)(F)C#CS: -23 ± 2, 260 ± 2
- B[C@H]1C[C@@]1(N)OC → COC(=[NH2+])C1[BH2-]C1: -42 ± 2, 75 ± 2
- CSC(O)C#CBr → CSC=C=C(O)Br: -43 ± 2, 260 ± 2
- CC=C=CC(C)C → C/C=C/C(C)=C/C: -67 ± 1, 373 ± 1
- FC=C=CCC(F)(F)F → C#CC(F)CC(F)(F)F: -1 ± 3, 284 ± 3
- C/[O+]=C/CC1CC1 → COC1C[CH+]CC1: 18 ± 1, 83 ± 1
- C=CC1CC1(N)N → NC1(N)C=CCC1: -99 ± 2, 234 ± 9
- CC=C=CC1CO1 → C/C=C1/C=CCO1: -171 ± 1, 210 ± 8